Calculated relative energies of isomers, kcal/mol (gas phase, no zero-point energy; best shapes found; ±0.5 kcal/mol)

COP(F)[C@H]1CC[C@@H]1C < CO[C@H]1CC[C@H](C)P1F < CCCC/C(OC)=P/F
0, 6, 20

C/C(N)=C1\CCNC1 < C=C(CNC)C(C)=N < C=C(N)C(=C)CNC < CNCC1=C(N)CC1 < [CH2-]C1=C(N)C[NH+](C)C1
0, 12, 17, 22, 65

CSC(=N)Cc1cccs1 < C=C=CC(=S)CC(=N)SC < N=C1C[C@H]2C=C[C@H](CS1)S2
0, 44, 65

CC1=NCCC1 < C=C1CCCN1 < C=C/C=C(/C)N < C=C/C=C(\C)N < C=CCC(C)=N < C=CCC(=C)N < CC1CC(=N)C1 < CC1=NC(C)C1 < C[C-]1CC=C[NH2+]1
0, 8, 14, 15, 16, 19, 20, 21, 78

C/C=N\CC(Cl)C=N < C=CN1CC(Cl)CN1 < C=CN(CCCl)N=C
0, 13, 24

N#C/C=C/N < N#CCC=N < C=CNC#N < N=C1CC=N1 < C=C=NC=N < N=CC1C=N1 < [C]1CC=NN1
0, 5, 14, 27, 30, 46, 50

CCPCC < CCC(C)P ≈ CCCCP
0, 3, 3

CSCC(=O)C(S)CN < CSC/C(O)=C(\S)CN ≈ CSC[C@]1(O)S[C@H]1CN < CS/C=C(/O)C(S)CN
0, 6, 6, 11

CN(C)CC(=N)CO < CN(C)/C=C(/N)CO < CN(C)C/N=C/CO
0, 7, 9

O=CC1=POCC1 < O=C1OCCC1=P < O=C=C1CCOP1 < C=CC(=C=O)PO < O=CCC(=P)C=O < C1#COPOCC1
0, 7, 8, 11, 24, 49